Easiest reactions found, calculated (electronic energies, gas phase; reactants and products apart)

C=COC.CS

| product | barrier (kcal/mol) | reaction energy (kcal/mol) | kind |
|---|---|---|---|
| COC(C)SC | 39.1 ± 0.4 | -23.0 ± 0.4 | addition |
| COCCSC | 55.0 ± 2.0 | -18.6 ± 0.4 | addition |
| C=CCS.CO | 95.1 ± 0.4 | -3.5 ± 0.4 |  |